Computed reactions, easiest found (electronic energies, gas phase; relative to separate molecules; ±0.6 kcal/mol)

# C=C(C)CC=N.NO
  C=C(C)CC(N)ON   barrier 37.1 kcal/mol, energy change -18.7 kcal/mol  (addition)
  CC(C)(CC=N)ON   barrier 43.4 kcal/mol, energy change -21.1 kcal/mol  (addition)